Calculated relative energies of isomers, kJ/mol (gas phase, electronic energies; best shapes found; ±3 kJ/mol)

| isomer | energy |
|---|---|
| O=Cc1ncccc1S | 0 |
| O/C=C1/N=CC=CC1=S | 35 |
| O=CC1=NCC=CC1=S | 128 |